[1,2] hydrogen shift: 6 computed examples (gas phase, electronic energies; closed-shell steps only)

barrier in kcal/mol
CC(=O)C(O)c1cccs1 → CC([O-])/C(O)=C1\C=CC=[S+]1: 57.3 ± 0.7
NPC#CCO → N[PH]#C/C=C\O: 67.5 ± 0.5
Clc1coc(Cl)n1 → ClC1=NC(Cl)[C]O1: 71.3 ± 0.5
O=C(CO)Cc1ccncc1 → O=C(CO)Cc1c[c-][nH+]cc1: 88.5 ± 0.8
B1CC2=NNC=C12 → B1CC2=N[NH2+][C-]=C12: 88.6 ± 0.5
CC[C@@H]1COCC[C@@H]1O → CC[C@@H]1C[OH+][CH-]C[C@@H]1O: 96.2 ± 0.4